Calculated barriers (gas phase, no zero-point energy; from a machine-learned potential, ±0.02 eV)

C/C(C=O)=C\CCl

| product | barrier (eV) | kind |
|---|---|---|
| C=CC(=C)C=O.Cl | 2.18 | loss of hydrogen chloride |
| CC1=COC1CCl | 2.36 | ring closure (ring of 4) |
| C=CC(C)=C=O.Cl | 3.08 | loss of hydrogen chloride |
| CC(=C/O)/C=C/Cl | 3.09 | [1,5] hydrogen shift |
| C=C=C(C)C=O.Cl | 3.28 | loss of hydrogen chloride |